Calculated barriers (gas phase, electronic energies; closed-shell steps only; machine-learned potential, ±0.7 kcal/mol)

reactant: N=C1CO[C:1](N)([NH2:2])[O:3]1
product: N=C(CO[C:1](N)=[NH:2])[OH:3]
bonds: broken C1–O3, N2–H4; formed O3–H4
barrier: 22.3 kcal/mol

reactant: N=C1C[O:1][C:2](N)([NH2:3])O1
product: N=C(C[OH:1])O[C:2](N)=[NH:3]
bonds: broken O1–C2, N3–H4; formed O1–H4
barrier: 45.7 kcal/mol

reactant: NC1(N)OC[C:2](=[NH:1])[O:3]1
product: NC(N)(OC[C:2]#[N:1])[OH:3]
bonds: broken N1–H4, C2–O3; formed O3–H4
barrier: 70.2 kcal/mol

reactant: C[C:1]1(CO)C(Cl)=C([SiH3])C=N[O:2]1
product: C/[C:1](CO)=C(Cl)\C([SiH3])=C/N=[O:2]
bonds: broken C1–O2
barrier: 39.9 kcal/mol

reactant: CC1(C[OH:1])O[N:2]=[CH:3]C([SiH3])=C1Cl
product: C[C@]12C[O:1][C@H:3](C([SiH3])=C1Cl)[NH:2]O2
bonds: broken O1–H4; formed O1–C3, N2–H4
barrier: 55.0 kcal/mol

reactant: C[C:1]1([CH2:2]O)O[N:3]=CC([SiH3])=C1Cl
product: C[C:1]1=C(Cl)C([SiH3])=C[N:3]([CH2:2]O)O1
bonds: broken C1–C2; formed C2–N3
barrier: 58.1 kcal/mol

reactant: CC1(C[OH:1])O[N:2]=CC([SiH3])=[C:3]1Cl
product: C[C@]12C[O:1][C@@:3]1(Cl)C([SiH3])=C[NH:2]O2
bonds: broken O1–H4; formed O1–C3, N2–H4
barrier: 63.0 kcal/mol

reactant: OC[C:2]1([CH3:1])C(Cl)=C([SiH3])[CH:4]=N[O:3]1
product: OC[C:2](/C(Cl)=C(/[SiH3])[CH2:4]N=[O:3])=[CH2:1]
bonds: broken C1–H5, C2–O3; formed C4–H5
barrier: 69.1 kcal/mol

reactant: CC1(C[OH:1])ON=C[C:2]([SiH3])=[C:3]1Cl
product: C[C@]12C[O:1][C@@:3]1(Cl)[C@H:2]([SiH3])C=NO2
bonds: broken O1–H4; formed O1–C3, C2–H4
barrier: 70.2 kcal/mol

reactant: CC=C1C=CC(=[NH2+:2])[CH:1]=C1
product: C/C=C1\C=CC(=[NH:2])[CH2:1][CH+]1
bonds: broken N2–H3; formed C1–H3
barrier: 86.4 kcal/mol

reactant: C/C=C(\[SiH3])[BH:1][C:2](=O)[OH:3]
product: C/C=C(\[SiH3])[BH:1][OH:3].[O+]#[C-:2]
bonds: broken B1–C2, C2–O3; formed B1–O3
barrier: 15.0 kcal/mol

reactant: C/C=C(/BC(=O)[OH:2])[SiH3:1]
product: C/C=C1/BC(=O)[O:2][SiH2:1]1.[H:3][H:4]
bonds: broken Si1–H3, O2–H4; formed Si1–O2, H3–H4
barrier: 51.1 kcal/mol

reactant: C[C@@:1]1([Br:2])OCC[C@@](CF)([NH2:4])[CH2:3]1
product: C[C:1]1=[CH:3]C(CF)([NH3+:4])CCO1.[Br-:2]
bonds: broken C1–Br2, C3–H5; formed N4–H5
barrier: 59.7 kcal/mol

reactant: C[C@:1]1([Br:2])C[C@@](N)(CF)C[CH2:3][O:4]1
product: C[C:1](CC(N)(CF)C[CH2:3][Br:2])=[O:4]
bonds: broken C1–Br2, C3–O4; formed Br2–C3
barrier: 60.6 kcal/mol

reactant: C[C@:1]1(Br)[CH2:2][C@@](N)(CF)CC[O:3]1
product: C/[C:1](Br)=[CH:2]\C(N)(CF)CC[OH:3]
bonds: broken C1–O3, C2–H4; formed O3–H4
barrier: 87.4 kcal/mol

reactant: C[C@@]1(Br)OCC[C@:2](N)([CH2:3]F)[CH2:1]1
product: CC1(Br)OCC[C:2](N)=[CH:1]1.F[CH3:3]
bonds: broken C1–H4, C2–C3; formed C3–H4
barrier: 98.3 kcal/mol

reactant: C[C@]1(Br)C[C@:1](CF)([NH2:2])[CH2:3]CO1
product: CC(Br)(C[C:1](CF)=[NH:2])OC[CH3:3]
bonds: broken C1–C3, N2–H4; formed C3–H4
barrier: 107.7 kcal/mol

reactant: C[C@@]1(Br)OCC[C@@:2](CF)([NH2:3])[CH2:1]1
product: CC(Br)(OCC[C:2](CF)=[NH:3])[CH3:1]
bonds: broken C1–C2, N3–H4; formed C1–H4
barrier: 108.7 kcal/mol

reactant: CC(=C(Cl)[CH:2](C)[OH:3])[CH3:1]
product: CC(/C(Cl)=[CH:2]/C)=[CH2:1].[OH2:3]
bonds: broken C1–H4, C2–O3; formed O3–H4
barrier: 65.8 kcal/mol

reactant: CC(C)=C(Cl)[CH:1]([CH3:2])[OH:3]
product: CC(C)=C(Cl)[CH:1]=[CH2:2].[OH2:3]
bonds: broken C1–O3, C2–H4; formed O3–H4
barrier: 69.7 kcal/mol

reactant: CC([C:2](Cl)=[C:1](C)C)[OH:3]
product: C[C@@H]1[C@@:2](Cl)([CH:1](C)C)[O:3]1
bonds: broken O3–H4; formed C1–H4, C2–O3
barrier: 74.6 kcal/mol

reactant: CC(C)=[C:1](Cl)[CH:2](C)[OH:3]
product: CC(C)=[CH:1]Cl.C[CH:2]=[O:3]
bonds: broken C1–C2, O3–H4; formed C1–H4
barrier: 82.9 kcal/mol

reactant: CC(O)[C:3](=[C:1](C)[CH3:2])[Cl:4]
product: CC(O)/[C:3](=[C:1](/C)[Cl:4])[CH3:2]
bonds: broken C1–C2, C3–Cl4; formed C1–Cl4, C2–C3
barrier: 83.8 kcal/mol

reactant: CC(C)=C(Cl)[CH:1]([CH3:2])[OH:3]
product: CC(C)=C(Cl)[CH:1]=[O:3].[CH4:2]
bonds: broken C1–C2, O3–H4; formed C2–H4
barrier: 90.1 kcal/mol